Isomers by computed energy, kJ/mol (electronic energies, gas phase; best shapes found)

CC[C@@]1(F)CCP(F)[C@@H]1C < CCC1(F)[C@@H](C)P(F)[C@@H]1C < C=C[C@](F)(CC)[C@@H](C)PF
0, 66 ± 3, 123 ± 3

---

CSc1c[nH]nc1C ≈ CSc1cn[nH]c1C < CSC(=C=N)C(C)=N < CSC1=CN=NC1C
0, 0, 96 ± 2, 105 ± 2

---

C[Si@H](F)[C@@H]1CCNC1=O < C[SiH2]C1(F)CCNC1=O < C[SiH2]OC1=C(F)CCN1 < C=CC(F)([SiH2]C)C(N)=O < C[SiH2]C1(F)CCN=C1O < C[SiH2]C(F)CCN=C=O < C=NC(=O)C(C)(F)[SiH2]C < C[SiH2]C(F)(C=O)CC=N
0, 250 ± 3, 270 ± 3, 287 ± 3, 298 ± 3, 302 ± 3, 354 ± 3, 370 ± 3

---

CC/C(=C\N[SiH3])C(=O)CS < CCC(/C=N/[SiH3])C(=O)CS < CC/C(=C\N[SiH3])C1(O)CS1 < CC/C(C[NH+]=[SiH2])=C(\[O-])CS
0, 35 ± 3, 62 ± 3, 223 ± 9

---

C[C@@H](O)[C@@H]1C=CC1=O < C=COC(C)C=C=O < C[C@H]1O[C@@H]2CC(=O)[C@H]12 < CC1=CC(CC=O)O1
0, 26 ± 1, 32 ± 1, 39 ± 1

---

C[C@H]1CC[C@H](C)[Si@@H](O)C1 < C[C@H]1CCCCC[Si@@H]1O < C=C[C@H](C)[Si@@H](O)CCC
0, 23 ± 3, 82 ± 3

---

COCN(S)CF < CON(CF)CS < CO[NH+](CF)C[S-]
0, 99 ± 2, 216 ± 2

---

CC1CCOC=C=C1N < CC1=C([C]N)COCC1 < C=C1C(=N)C1(C)CCO < CC12CCOCC1=C2N < C=CC1(C)C(N)=C1CO
0, 29 ± 3, 54 ± 3, 55 ± 3, 73 ± 3

---

N=C1O[BH-]2N[S+]2C1O < N/C(=C\O)O/B=N/S < N/C(=C\O)OBN=S
0, 106 ± 9, 152 ± 9

---

C[C@H]1CC[C@](N)(O)[Si@@]1(C)O < C[C@H]1CC[C@](N)(O)[Si@@H](O)C1 < C[C@H]1CC[C@](N)(O)[Si@H]1CO
0, 12 ± 3, 218 ± 3